Addition, calculated (gas phase, electronic energies; relative to separate molecules; closed-shell steps only; machine-learned potential, ±3 kJ/mol)

(barrier, reaction energy; kJ/mol)
- C=CC/N=N/N.FC1=CCN1 → N/N=N/CCCC1CN=C1F: 111, -169
- CC(C)(C)C=O.CC(Cl)=C=S → C=C(Cl)C(=S)OCC(C)(C)C: 181, -104
- CCC(C)(O)Cl.O=C=C1C2NN12 → C[C@H](C(=O)[C@@H]1[C@@H]2NN21)[C@@](C)(O)Cl: 230, -203
- C=C(F)C(=N)O.CC/C=C/NO → C=C(F)/C(O)=N/C(CCC)NO: 235, -83
- C=CC1=CB1.N=C=CC1CO1 → C[C@H](C1=CB1)[C@@H](C#N)[C@@H]1CO1: 78, -204
- C1C2=C1SSS2.CC#CN(C)O → C=C=C(N(C)O)[C@]12C[C@H]1SSS2: 45, -269